Computed reactions, easiest found (electronic energies, gas phase; products apart; closed-shell steps only)

reaction, barrier, reaction energy (kcal/mol)
CC#CC(C)N>>CC1=[C-]C(C)[NH2+]1  59 ± 1  57 ± 1
CC#CC(C)N>>[CH2-]C#CC(C)[NH3+]  63 ± 1  58 ± 1
CC#CC(C)N>>C=CC#CC.N  73 ± 1  14 ± 1
CC#CC(C)N>>C#CC.CC=N  80 ± 1  20 ± 1
CC#CC(C)N>>C/C=C1/NC1C  92 ± 2  8 ± 1
Cc1ccc(C(N)CC(F)F)cc1>>Cc1ccc(C(N)/C=C/F)cc1.F  67 ± 1  23 ± 1
Cc1ccc(C(N)CC(F)F)cc1>>CC(F)F.Cc1ccc(C=N)cc1  84 ± 2  15 ± 1
C#CCC(N)CN>>[CH-]=C1CC(N)C[NH2+]1  42 ± 1  41 ± 1
C#CCC(N)CN>>C=C=C.N=CCN  51 ± 1  20 ± 1
C#CCC(N)CN>>C#C/C=C/CN.N  62 ± 1  15 ± 1
C#CCC(N)CN>>C=C1CC(N)CN1  84 ± 1  -29 ± 1
C#CCC(N)CN>>NC1CC=CNC1  87 ± 1  -31 ± 1
C#CCC(N)CN>>C#CCCC(N)N  104 ± 1  -3 ± 1
NCC[N+](=O)[O-]>>C=N.C=[N+]([O-])O  48 ± 1  38 ± 1
NCC[N+](=O)[O-]>>NC/C=[N+](/[O-])O  51 ± 1  15 ± 1
NCC[N+](=O)[O-]>>C=CN.O=NO  53 ± 1  15 ± 1
NCC[N+](=O)[O-]>>ON1CCNO1  58 ± 1  35 ± 1
NCC[N+](=O)[O-]>>NCCON=O  65 ± 1  3 ± 1
NCC[N+](=O)[O-]>>NC/C=[N+](\[O-])O  66 ± 1  13 ± 1
NCC[N+](=O)[O-]>>[O-][N+]1(O)CCN1  69 ± 2  46 ± 1
C=CCC(N)CC(N)=O>>C=CCC(N)CC(=N)O  47 ± 1  13 ± 1
C=CCC(N)CC(N)=O>>C=CC[C@@H]1C[C@@](N)(O)N1  63 ± 1  28 ± 1
C=CCC(N)CC(N)=O>>N[C@@H]1C=CC[C@@](N)(O)C1  64 ± 1  5 ± 1
C=CCC(N)CC(N)=O>>N=C1CC(N)CCCO1  64 ± 1  10 ± 1
C=CCC(N)CC(N)=O>>C=CCC(C)N.N=C=O  90 ± 1  18 ± 1
NC(CCCl)C(=O)O>>N.O=C(O)/C=C/CCl  65 ± 1  15 ± 1
NC(CCCl)C(=O)O>>C=CC(N)C(=O)O.Cl  65 ± 1  20 ± 1
NC(CCCl)C(=O)O>>OC1(O)NC1CCCl  68 ± 1  34 ± 1
NC(CCCl)C(=O)O>>NCCCCl.O=C=O  78 ± 1  -4 ± 1
NC(CCCl)C(=O)O>>NC(=C=O)CCCl.O  84 ± 1  42 ± 1
NC(CCCl)C(=O)O>>CCCl.N=CC(=O)O  111 ± 1  21 ± 1